Isomers by computed energy, kcal/mol (electronic energies, gas phase; best shapes found; ±0.6 kcal/mol)

| isomer | energy |
|---|---|
| NCCCC(=O)F | 0 |
| NCCC(=O)CF | 18 |
| NCC[C@H]1O[C@H]1F | 37 |

---

| isomer | energy |
|---|---|
| C=C[C@]1(O)N[C@H]2COC[C@@H]1O2 | 0 |
| C=C[C@]1(O)N=CCOC[C@@H]1O | 12 |
| C=C/C(O)=N/CCOCC=O | 13 |
| C=CC(O)/N=C\COCC=O | 30 |
| C=C[C@]1(O)[NH+]=CCOC[C@@H]1[O-] | 53 |

---

| isomer | energy |
|---|---|
| FCC1=PCCCN1 | 0 |
| F/C=C1/NCCCP1 | 11 |
| F[C@H]1[C@@H]2NCCCP12 | 16 |
| C=CCPC(=N)CF | 21 |
| F/C=C1/[NH2+]CCC[P-]1 | 52 |

---

| isomer | energy |
|---|---|
| C/[O+]=C\OC(C)=C1CCC1 | 0 |
| COC/[O+]=C(/C)C1=CCC1 | 5 |
| C=CC(=C)/C(C)=[O+]\COC | 5 |

---

| isomer | energy |
|---|---|
| CPN(C)C=O | 0 |
| C/N=C/OPC | 10 |
| CO/C=N/PC | 16 |
| CN1C(O)P1C | 26 |

---

| isomer | energy |
|---|---|
| CCC(=O)C1CCB[SiH2]1 | 0 |
| CC/C(O)=C1/CCB[SiH2]1 | 11 |
| C=C([SiH2]BC)C(=O)CC | 16 |